Computed reactions, easiest found (gas phase, electronic energies; products apart)

C#COC(=C)OC[SiH2]O
- C#COC1(C)OC[SiH2]O1: Ea = 39.5 ± 0.6 kcal/mol   ΔE = -19.9 ± 0.6 kcal/mol
- C=C1OC=C[SiH](O)CO1: Ea = 44.9 ± 0.7 kcal/mol   ΔE = -49.9 ± 0.6 kcal/mol
- C#COC[SiH2]O.C=C=O: Ea = 45.3 ± 0.6 kcal/mol   ΔE = 8.0 ± 0.6 kcal/mol
- C#COC(C)=O.C=[SiH]O: Ea = 47.2 ± 2.1 kcal/mol   ΔE = 5.4 ± 0.6 kcal/mol
- C#COC(=C)O[SiH](C)O: Ea = 60.1 ± 0.7 kcal/mol   ΔE = -53.1 ± 0.6 kcal/mol
- C#COC1CO[SiH2]CO1: Ea = 82.7 ± 0.6 kcal/mol   ΔE = -5.2 ± 0.6 kcal/mol